Calculated reactions, lowest barriers found (gas phase, no zero-point energy; reactants and products apart; closed-shell steps only; from a machine-learned potential)

# O=NC1=CC1.OCC1(Cl)CO1

| product | reaction energy (eV) | barrier (eV) |
|---|---|---|
| O/N=C1/C[C@H]1[C@H](O)[C@@]1(Cl)CO1 | -2.49 ± 0.03 | 1.62 ± 0.09 |
| OC[C@]1(Cl)O[C@H]1[C@@H]1C/C1=N/O | -2.54 ± 0.03 | 1.68 ± 0.03 |

# BOC1=NC1O.FCC(F)=C=S

| product | reaction energy (eV) | barrier (eV) |
|---|---|---|
| O[C@H]1N=C1OBC(=S)[C@H](F)CF | -1.97 ± 0.04 | 0.66 ± 0.04 |
| BOC1=C(O)N1S/C=C(/F)CF | +0.51 ± 0.04 | 1.28 ± 0.04 |

# N=N[C@H]1C(=C=O)[C@H]1C1=CC1

| product | reaction energy (eV) | barrier (eV) |
|---|---|---|
| N#N.O=CC1=CC1C1=CC1 | -1.73 ± 0.03 | 0.84 ± 0.03 |

# C[C@H]1C[C@@H]1C#CC(N)=O

| product | reaction energy (eV) | barrier (eV) |
|---|---|---|
| CC1CC1=C=C=C(N)O | +1.67 ± 0.03 | 2.65 ± 0.03 |
| CC1[C@H]2C(=C=C(N)O)[C@H]12 | +2.15 ± 0.03 | 2.95 ± 0.03 |
| C[C@@]12C[C@@H]1C2=C=C(N)O | +2.08 ± 0.03 | 2.98 ± 0.03 |
| CC1C=C=C=C(N)OC1 | +1.65 ± 0.03 | 3.14 ± 0.03 |
| C[C@H]1C[C@@H]1C1=CC(=N)O1 | +0.67 ± 0.03 | 4.77 ± 0.03 |

# O=C(CC(=O)C(F)(F)F)Cc1ccccc1

| product | reaction energy (eV) | barrier (eV) |
|---|---|---|
| O=C1CC2=C[C@H]3C=C[C@@H]2O[C@@]3(C(F)(F)F)C1 | +1.95 ± 0.05 | 2.49 ± 0.05 |
| O=C(C/C(O)=C\c1ccccc1)C(F)(F)F | +0.33 ± 0.05 | 2.89 ± 0.05 |

# O=N[C@H]1C[C@@]1(O)S

| product | reaction energy (eV) | barrier (eV) |
|---|---|---|
| O/N=C\CC(O)=S | -1.65 ± 0.02 | 0.31 ± 0.02 |
| O/N=C/CC(O)=S | -1.68 ± 0.02 | 0.99 ± 0.02 |
| CC(N=O)C(O)=S | -1.00 ± 0.02 | 2.72 ± 0.09 |